Calculated start, saddle point and product (gas phase, electronic energies; machine-learned potential, ±2 kJ/mol)

CC1(CF)SC1=S → C/C(=C\F)C(=S)S

12
reactant, positions in Å
C 0.7 -1.1 -0.6
C -0.2 0.0 -0.2
C -0.5 0.2 1.3
F 0.7 0.3 2.0
S -1.7 0.4 -1.2
C -0.2 1.3 -1.0
S 0.6 2.6 -1.5
H 1.7 -1.0 -0.1
H 0.3 -2.0 -0.3
H 0.8 -1.1 -1.7
H -1.0 -0.7 1.7
H -1.0 1.1 1.5

12
transition state, 164 kJ/mol above the reactant
C 1.5 -0.2 -0.1
C 0.0 -0.1 -0.1
C -0.8 -0.5 0.9
F -0.3 -0.8 2.1
S -2.2 1.2 -0.7
C -0.6 0.8 -1.1
S 0.1 1.3 -2.5
H 2.0 0.6 0.5
H 1.8 -1.2 0.5
H 1.9 -0.2 -1.1
H -1.6 -1.3 0.6
H -1.7 0.4 0.8

12
product, -12 kJ/mol relative to the reactant
C 1.6 -0.1 0.0
C 0.1 -0.1 0.0
C -0.6 -1.0 0.8
F 0.0 -1.8 1.6
S -2.3 1.2 -0.7
C -0.6 0.7 -1.0
S 0.0 1.2 -2.4
H 1.9 1.0 0.2
H 2.0 -0.7 0.8
H 2.0 -0.4 -0.9
H -1.7 -1.1 0.8
H -2.3 0.9 0.6

Bond lengths, start to saddle to product (Å; atoms in order): C2-S5 1.86, 2.66, 2.80; C3-H12 1.09, 1.29, 2.58; S5-H12 2.88, 1.77, 1.34


CC/C(CF)=N\OC → C.C/C=C(/CF)N=O (loss of methane)

18
reactant, positions in Å
C -0.4 2.1 0.0
C -0.2 1.0 -1.0
C 0.6 -0.1 -0.4
C 2.1 -0.1 -0.7
F 2.3 -0.2 -2.0
N 0.2 -1.1 0.3
O -1.2 -1.0 0.6
C -1.6 -2.1 1.4
H -0.9 1.7 0.9
H 0.6 2.5 0.3
H -1.0 2.9 -0.4
H 0.3 1.4 -1.9
H -1.2 0.6 -1.3
H 2.6 -1.0 -0.2
H 2.6 0.8 -0.3
H -1.4 -3.0 0.8
H -2.6 -1.9 1.6
H -1.0 -2.1 2.3

18
transition state, 330 kJ/mol above the reactant
C -0.7 1.7 0.2
C 0.1 0.6 -0.4
C 1.0 -0.2 0.4
C 2.5 -0.3 0.1
F 2.7 -0.9 -1.2
N 0.6 -1.0 1.3
O -0.7 -1.1 1.5
C -2.0 -1.1 -0.4
H -1.1 1.4 1.2
H -0.0 2.6 0.4
H -1.5 2.0 -0.4
H 0.4 0.8 -1.4
H -0.8 -0.3 -0.5
H 2.9 -0.9 0.8
H 2.9 0.7 0.0
H -2.3 -0.8 -1.4
H -2.7 -0.9 0.4
H -1.6 -2.2 -0.4

18
product, 117 kJ/mol relative to the reactant
C -0.6 1.8 0.8
C 0.7 1.1 0.2
C 1.2 -0.0 0.6
C 2.5 -0.5 -0.0
F 2.2 -1.7 -0.8
N 0.8 -0.9 1.7
O -0.4 -0.9 1.9
C -2.3 -1.1 -1.3
H -0.8 1.4 1.8
H -0.4 2.8 0.9
H -1.4 1.6 0.2
H 1.1 1.7 -0.6
H -1.4 -0.9 -0.8
H 3.2 -0.8 0.7
H 2.9 0.2 -0.7
H -2.3 -0.5 -2.2
H -3.1 -0.8 -0.7
H -2.4 -2.1 -1.6

Bond lengths, start to saddle to product (Å; atoms in order): C2-H13 1.09, 1.23, 3.03; O7-C8 1.42, 2.35, 3.70; C8-H13 3.76, 1.46, 1.09


C=COC(C)(N)NC → C/N=C(\C)N.CC=O (loss of acetaldehyde)

20
reactant, positions in Å
C -2.5 0.3 1.4
C -1.2 0.2 1.3
O -0.5 0.8 0.3
C 0.8 0.2 -0.0
C 1.3 1.2 -1.1
N 1.7 0.2 1.1
N 0.6 -1.1 -0.5
C -0.3 -1.2 -1.7
H -3.1 -0.2 2.2
H -3.1 1.0 0.8
H -0.7 -0.5 1.9
H 0.6 1.3 -1.9
H 2.2 0.8 -1.5
H 1.5 2.1 -0.6
H 1.6 1.0 1.6
H 1.5 -0.6 1.7
H 0.4 -1.7 0.2
H -1.2 -0.8 -1.5
H 0.2 -0.8 -2.6
H -0.4 -2.3 -1.9

20
transition state, 71 kJ/mol above the reactant
C -1.8 -0.8 1.2
C -1.4 0.5 1.5
O -1.2 1.4 0.6
C 1.1 0.1 -0.1
C 1.5 1.2 -1.0
N 1.6 -0.0 1.1
N 0.2 -0.9 -0.5
C -0.4 -0.8 -1.8
H -2.1 -1.4 2.0
H -2.4 -0.9 0.3
H -1.1 0.7 2.5
H 0.6 1.7 -1.3
H 2.0 0.8 -1.9
H 2.2 1.8 -0.5
H 1.9 0.9 1.5
H 1.1 -0.7 1.8
H -0.5 -1.1 0.4
H -1.0 0.1 -1.9
H 0.4 -0.8 -2.6
H -1.0 -1.7 -1.9

20
product, -39 kJ/mol relative to the reactant
C -2.4 -0.8 0.8
C -1.6 0.5 1.1
O -1.6 1.5 0.4
C 1.4 0.0 0.0
C 1.6 1.3 -0.8
N 2.1 0.0 1.2
N 0.7 -1.0 -0.3
C 0.0 -0.9 -1.6
H -3.1 -0.9 1.7
H -3.0 -0.6 -0.1
H -0.9 0.4 1.9
H 0.6 1.8 -1.0
H 1.9 1.0 -1.8
H 2.3 2.0 -0.4
H 2.3 0.9 1.6
H 1.8 -0.7 1.8
H -1.7 -1.6 0.7
H -0.7 -0.1 -1.7
H 0.7 -0.9 -2.4
H -0.6 -1.9 -1.7

Bond lengths, start to saddle to product (Å; atoms in order): O3-C4 1.47, 2.68, 3.34; N7-H17 1.01, 1.18, 2.68; C1-H17 3.73, 1.57, 1.09